Computed reactions and barriers (gas phase, no zero-point energy)

C=C1NC=[C:1]=C[CH2:2][S:3]1 → C=C1NC=[C:1](C=[CH2:2])[S:3]1 ([1,3] shift of a group): broken C2–S3; formed C1–S3; ΔE -149 ± 2 kJ/mol   barrier 183 ± 9 kJ/mol

C1=CCSC(=[CH2:1])[NH:2]C=1 → C1=CCSC([CH3:1])=[N:2]C=1 ([1,3] hydrogen shift): broken N2–H3; formed C1–H3; ΔE -33 ± 2 kJ/mol   barrier 223 ± 2 kJ/mol

C1=[C:2]=C[CH2:3][S:4]C(=[CH2:1])N1 → C1=[C:2](C=[CH2:3])[CH2:1]C(=[S:4])N1 ([3,3] sigmatropic shift): broken C3–S4; formed C1–C2; ΔE -206 ± 2 kJ/mol   barrier 228 ± 2 kJ/mol

C=[C:1]1[NH:2]C=C=CC[S:3]1 → C=[C:1]=[N:2]C=C=CC[SH:3] (rearrangement): broken C1–S3, N2–H4; formed S3–H4; ΔE 45 ± 2 kJ/mol   barrier 269 ± 2 kJ/mol

C1=[C:4]=C[NH:3][C:2](=[CH2:1])SC1 → C1=[N:3][CH:2]2SCC=[C:4]1[CH2:1]2 (rearrangement): broken N3–H5; formed C1–C4, C2–H5; ΔE -52 ± 3 kJ/mol   barrier 392 ± 2 kJ/mol